Isomers by computed energy, kcal/mol (electronic energies, gas phase; best shapes found; machine-learned potential, ±0.6 kcal/mol)

isomer,energy
CC(F)=C=O,0.0
COC#CF,49.9
C=[O+]/[C-]=C/F,74.5

---

isomer,energy
FC(F)(F)C1C=CCC1,0.0
C=CC/C=C\C(F)(F)F,23.0
FC(F)(F)/C=C\C1CC1,26.6

---

isomer,energy
C=C(C)/C(Cl)=C/CF,0.0
C=C/C=C(/Cl)CCF,0.2
C=CC(F)(Cl)C1CC1,8.4
FC/C(Cl)=C/C1CC1,9.2
FC/C=C(\Cl)C1CC1,10.2

---

isomer,energy
C=CC/C=C/C=C/N,0.0
N/C=C/C=C/C1CC1,5.5
N[C@@H]1C=C[C@H]1C1CC1,21.5
C(=C\C1CN1)/C1CC1,25.6